Easiest reactions found, calculated (electronic energies, gas phase; reactants and products apart; closed-shell steps only)

reaction, barrier, reaction energy (kJ/mol)
C=C1[C@H](F)CP(O)[C@@H]1C -> C/C=C(\C)C(F)CP=O | 117 ± 3 | 63 ± 3
C=C1[C@H](F)CP(O)[C@@H]1C -> C=C1C=CP(O)C1C.F | 235 ± 3 | 38 ± 3
C=C1[C@H](F)CP(O)[C@@H]1C -> C/C=C1/CP(O)CC1F | 262 ± 9 | -7 ± 3
C=C1[C@H](F)CP(O)[C@@H]1C -> C=C(CC)C(F)CP=O | 293 ± 3 | 72 ± 3
CC(=O)OC(=O)CC1CC1.F -> CC(=O)O.O=C(F)CC1CC1 | 52 ± 3 | -27 ± 3
CC(=O)OC(=O)CC1CC1.F -> CC(O)(F)OC(=O)CC1CC1 | 131 ± 3 | -44 ± 3
C=CO.CP(C)CF -> C=COP(C)C.CF | 325 ± 2 | -34 ± 2
C=CO.CP(C)CF -> C[C@H](O)[C@@H](F)P(C)C | 354 ± 2 | -103 ± 2
C=CO.CP(C)CF -> C[C@H](O)[C@H](F)P(C)C | 370 ± 2 | -103 ± 2
C=CO.CP(C)CF -> CC(O)CP(C)CF | 375 ± 2 | -89 ± 2